Isomers, calculated energies in kcal/mol (gas phase, no zero-point energy; best shapes found)

| isomer | energy |
|---|---|
| OC1BC(=C2CC2)CSC1 | 0.0 |
| C=C1C[C@@]12B[C@@H](O)CSC2 | 1.0 ± 0.7 |
| O[BH-]1C(=C2CC2)C[S+]2CC12 | 2.5 ± 0.7 |

| isomer | energy |
|---|---|
| CC1CCC(=O)CC1 | 0.0 |
| CCC1CCC(=O)C1 | 3.5 ± 0.3 |
| O[C@]12CC[C@H](CC1)C2 | 6.6 ± 0.3 |
| CC1CC=C(O)CC1 | 9.5 ± 0.3 |

| isomer | energy |
|---|---|
| CC(SN)C(=O)OO | 0.0 |
| CC(SN)C1(O)OO1 | 17.1 ± 0.6 |
| C/C(SN)=C(\O)OO | 25.5 ± 0.6 |

| isomer | energy |
|---|---|
| CC[C@@]1(N)OCS[C@H]1O | 0.0 |
| CCC(=N)C(O)SCO | 8.4 ± 0.6 |
| CCC(N)(C=O)OCS | 12.6 ± 0.6 |

| isomer | energy |
|---|---|
| CC(C)C[SiH](C)C | 0.0 |
| CC[SiH](C)C(C)C | 4.8 ± 0.5 |
| C[SiH2]C(C)C(C)C | 12.6 ± 0.5 |

| isomer | energy |
|---|---|
| [BH3-][NH2+]Cc1ccco1 | 0.0 |
| [BH2-]1[NH2+]CC12C=CCO2 | 12.5 ± 0.6 |
| [BH3-][NH2+]/C=C1/C=CCO1 | 15.3 ± 0.6 |
| [BH3-][NH2+]C=C=C/C=C\O | 39.9 ± 0.6 |

| isomer | energy |
|---|---|
| N=C/N=C(/N)CF | 0.0 |
| N=CNC(=N)CF | 1.4 ± 0.5 |
| N/C=N\C(N)=C\F | 8.0 ± 0.5 |

| isomer | energy |
|---|---|
| CC(=O)OOC(=O)C[SiH3] | 0.0 |
| C=C(O[SiH3])OOC(C)=O | 5.3 ± 0.6 |
| C=C1OOC(O)(C[SiH3])O1 | 28.7 ± 0.7 |

| isomer | energy |
|---|---|
| COC1=C(N)NCN1 | 0.0 |
| C=[NH+][C-](N)C(=N)OC | 12.5 ± 0.6 |
| COC1=C(N)[NH2+]C[N-]1 | 24.3 ± 0.6 |
| COC1=C([NH-])[NH2+]CN1 | 48.3 ± 0.6 |

| isomer | energy |
|---|---|
| C=NCC/N=C(\F)CCCO | 0.0 |
| C=NCC(F)(CCCO)N=C | 4.5 ± 0.8 |
| [CH2-][NH+]1C=NC(F)(CCCO)C1 | 54.1 ± 0.8 |